Calculated reaction energies (gas phase, electronic energies; products apart)

**CC[C@@](C)(O)C[C@](C)(F)Br**
* Br.C=C(F)CC(C)(O)CC, ΔE = +84 ± 3 kJ/mol
* CCC(C)(O)/C=C(\C)Br.F, ΔE = +67 ± 3 kJ/mol
* C=C(Br)CC(C)(O)CC.F, ΔE = +65 ± 3 kJ/mol
* CC/C(C)=C\C(C)(F)Br.O, ΔE = +60 ± 3 kJ/mol
* C/C=C(\C)CC(C)(F)Br.O, ΔE = +51 ± 3 kJ/mol
* CC(C)(F)Br.CCC(C)=O, ΔE = +28 ± 3 kJ/mol
* CC.CC(=O)CC(C)(F)Br, ΔE = +39 ± 3 kJ/mol

---

**C=C(C)N(S)C(C)=C=O**
* CC1=C([O-])CC(C)=[N+]1S, ΔE = -28 ± 3 kJ/mol
* C=C(C)[N+](=S)/C(C)=C/[O-], ΔE = -43 ± 3 kJ/mol
* C=C1C(=O)C(C)(C)N1S, ΔE = -53 ± 3 kJ/mol

---

**CC/C(O)=C(C)\C=C/O**
* CCC(O)/C(C)=C\C=O, ΔE = -11 ± 2 kJ/mol

---

**CC(=O)OCOS(=O)(=O)O**
* CC(=O)OCO.O=S(=O)=O, ΔE = +106 ± 3 kJ/mol
* C=O.CC(=O)OS(=O)(=O)O, ΔE = +96 ± 3 kJ/mol
* C=C=O.O=S(=O)(O)OCO, ΔE = +164 ± 3 kJ/mol
* C=C(O)OCOS(=O)(=O)O, ΔE = +134 ± 3 kJ/mol